Computed reactant, transition state and product (gas phase, electronic energies; from a machine-learned potential, ±0.4 kcal/mol)

C1=CC2CN2S1 → C1=CCN=[S+][CH-]1 (ring opening)

Start (Å)
C 0.96 0.78 -1.04
C -0.31 0.35 -1.05
C -0.58 -0.71 -0.05
C -0.40 -0.32 1.38
N 0.67 -1.06 0.70
S 1.97 -0.10 0.09
H 1.38 1.57 -1.64
H -1.07 0.73 -1.71
H -1.23 -1.54 -0.30
H -0.24 0.73 1.58
H -0.88 -0.89 2.16

Saddle point (Å), 10.6 kcal/mol above the start
C 0.93 0.82 -0.94
C -0.34 0.32 -1.05
C -0.77 -0.60 -0.07
C -0.31 -0.37 1.31
N 0.87 -1.06 0.86
S 1.96 -0.09 0.08
H 1.36 1.60 -1.55
H -0.95 0.55 -1.91
H -1.49 -1.38 -0.28
H -0.18 0.68 1.59
H -0.81 -0.94 2.08

Product (Å), 0.6 kcal/mol from the start
C 0.96 0.80 -0.92
C -0.37 0.30 -1.06
C -0.94 -0.44 -0.08
C -0.24 -0.48 1.25
N 1.14 -0.92 1.07
S 1.98 -0.04 0.08
H 1.42 1.50 -1.60
H -0.86 0.44 -2.02
H -1.85 -0.98 -0.25
H -0.24 0.52 1.70
H -0.73 -1.17 1.94

Changing bonds at start, saddle and product (Å; atoms numbered as listed): C3–N5 1.50, 1.94, 2.43